Calculated relative energies of isomers, eV (gas phase, no zero-point energy; best shapes found; from a machine-learned potential)

C=C(C)C(CN)C(C)=O  0.00
CC(=O)C/C(C)=C\CN  0.06 ± 0.03
C=C1C[C@@](C)(O)[C@@H]1CN  0.71 ± 0.03

C=N[C@@H]1[C@H]2CN[C@]21OC  0.00
C=N[C]/C(=C\CN)OC  0.05 ± 0.03
C=NC1=C(OC)C1CN  0.55 ± 0.03
C=N/C([C]OC)=C\CN  0.84 ± 0.03

C#CC(O)(F)C(=C)N  0.00
C#C[C@@]1(F)O[C@]1(C)N  0.36 ± 0.02
C#C[C@@]1(F)O[C@@]1(C)N  0.36 ± 0.02

B/C=C/C(=C\CC)CC  0.00
BC/C=C(\C=C\C)CC  0.09 ± 0.03
BC/C=C(/CC)C1CC1  0.63 ± 0.03

N/N=C\B(O)O  0.00
N=NCB(O)O  0.26 ± 0.02
[NH3+]/N=C\B([O-])O  1.58 ± 0.02
N[NH+]=C=[B-](O)O  1.65 ± 0.02

C=COC(=O)Cc1ccncc1  0.00
C=COC(=O)[C@H]1[C@@H]2C=CN=C[C@@H]21  1.24 ± 0.04
C=COC(=O)[C@@H]1[C@@H]2C=CN=C[C@@H]21  1.50 ± 0.04

C=N[C@@]1(C)O[C@H](C)[C@@H](F)O1  0.00
C/N=C(/C)OC(F)C(C)=O  0.12 ± 0.03
C/C(=N/CF)OC(C)C=O  0.40 ± 0.03

C=C1[C@H]([SiH2]C)[C@@]1(N)[C@@H](C)N  0.00
C#C[C@@](N)(C[SiH2]C)[C@@H](C)N  0.05 ± 0.03
C=C1N[C@]1(C[SiH2]C)[C@@H](C)N  0.18 ± 0.03

O/N=C1/NOC[C@]12C[C@@H]2S  0.00
O=N[C@@H]1NOC[C@@H]1CC=S  0.42 ± 0.03
O=N[C@@H]1NOC[C@]12C[C@@H]2S  0.63 ± 0.03
O/N=C/NOCC1=CC1S  1.77 ± 0.03

N/N=C/CF  0.00
N=NCCF  0.23 ± 0.02
NN/C=C/F  0.50 ± 0.02